[1,4] hydrogen shift, calculated (gas phase, electronic energies; closed-shell steps only; ±0.02 eV)

reaction energy in eV
- BC(N)=C=N → [BH3-]C(=[NH2+])C#N: -0.14
- C=CC(OC=N)C(=O)O → C=C/C(OC=[NH2+])=C(\[O-])O: 1.47
- CC#CN(N)CCC → C/C=[C-]/[N+](=N)CCC: 0.55
- CC1=CC(=O)C(S)O1 → CC1=[O+]C([S-])C(O)=C1: 0.89
- NN1CC=CC(O)=C1O → [NH-][N+]1=C(O)C(O)=CCC1: 0.13
- CCS/N=C\O → CC[SH+]/N=C\[O-]: 0.83
- C=C(C[SiH3])OCC → CC/[O+]=C(\C)C[SiH2-]: 1.34
- C/N=C(\OC)C(C)=N → C=C([NH-])/C(=[NH+]/C)OC: 1.40
- CN=C=C=C(S)N1CC1 → CN=C=C/C(S)=[N+]1\[CH-]C1: 1.24
- C=C1CNC=CO1 → CC1=[O+][CH-]C=NC1: 1.05
- C=C=C=NCCN → C=C[C]/N=C\CN: 0.24
- C#COC1CC(C)=CC1=N → C=[C-]/[O+]=C1/CC(C)=CC1=N: 1.31